Computed reactions and their energies (electronic energies, gas phase; products apart; ±0.02 eV)

reactant: C=C(F)C(=C=O)C#CC
product: CC#CC1=C(F)CC1=O
reaction energy: -0.04 eV

reactant: C=C(F)C(=C=O)C#CC
product: C=C=C1C(O)=C1C(=C)F
reaction energy: 2.00 eV

reactant: C=C(F)C(=C=O)C#CC
product: C=C=C=C(C=O)C(=C)F
reaction energy: 0.37 eV

reactant: O=C(S)C1(F)CC1
product: OC(=S)C1(F)CC1
reaction energy: 0.17 eV

reactant: O=C(S)C1(F)CC1
product: CCC1(F)SC1=O
reaction energy: 0.03 eV

reactant: O=C(S)C1(F)CC1
product: FC1=C(S)OCC1
reaction energy: 0.38 eV

reactant: O=C(S)C1(F)CC1
product: F.O=C(S)C1=CC1
reaction energy: 1.70 eV

reactant: NC1=C(N)OCNC1
product: C=C(N)C(N)=O.C=N
reaction energy: 0.19 eV

reactant: NC1=C(N)OCNC1
product: C=NCC(N)C(N)=O
reaction energy: -0.59 eV

reactant: NC1=C(N)OCNC1
product: [NH-]C1=C(N)CNC[OH+]1
reaction energy: 2.71 eV

reactant: NC1=C(N)OCNC1
product: N=C=C(N)CNCO
reaction energy: 1.24 eV

reactant: NC1=C(N)OCNC1
product: N=C1CNCOC1=N.[H][H]
reaction energy: 1.23 eV

reactant: S=C(CCl)N1CO1
product: O=C/N=C(\S)CCl
reaction energy: -2.62 eV

reactant: S=C(CCl)N1CO1
product: ClCC1=NCOS1
reaction energy: -2.08 eV

reactant: S=C(CCl)N1CO1
product: C=O.S=C=NCCl
reaction energy: -1.73 eV